Loss of hydrogen fluoride, calculated barrier and reaction energy (gas phase, electronic energies; products apart; closed-shell steps only; machine-learned potential, ±0.03 eV)

(barrier, reaction energy; eV)
CC=C=C=C(F)NC → CC=C=C=C=NC.F: 2.18, 0.66
CNCC(F)C(C)(C)F → CN/C=C/C(C)(C)F.F: 2.68, 0.30
C=C(F)C(C)[SiH3] → C=C=C(C)[SiH3].F: 3.03, 0.97
FCC1=CCS[SiH2]C1 → C=C1C=CS[SiH2]C1.F: 3.12, 0.27
C=C(F)C(C)(C=O)CC(=O)F → C#CC(C)(C=O)CC(=O)F.F: 3.39, 1.19
FCC1=CC/C1=C/Br → C=C1C=C/C1=C/Br.F: 3.42, 0.47